Easiest reactions found, calculated (gas phase, electronic energies; products apart; closed-shell steps only; ±0.6 kcal/mol)

reactant: O=CCOCOCF
product: C=CO.O=COCF
barrier: 58.9 kcal/mol
reaction energy: -1.9 kcal/mol

reactant: O=CCOCOCF
product: O/C=C/OCOCF
barrier: 71.7 kcal/mol
reaction energy: +10.8 kcal/mol

reactant: O=CCOCOCF
product: FCOCOC1CO1
barrier: 74.8 kcal/mol
reaction energy: +17.6 kcal/mol

reactant: O=CCOCOCF
product: C=O.O=CCOCF
barrier: 86.5 kcal/mol
reaction energy: +16.2 kcal/mol

reactant: O=CCOCOCF
product: C=C=O.OCOCF
barrier: 88.8 kcal/mol
reaction energy: +9.6 kcal/mol

reactant: O=CCOCOCF
product: CF.O=CCOC=O
barrier: 89.2 kcal/mol
reaction energy: -3.2 kcal/mol

reactant: O=CCOCOCF
product: CF.O=C1COCO1
barrier: 96.0 kcal/mol
reaction energy: -7.6 kcal/mol